Easiest reactions found, calculated (gas phase, no zero-point energy; products in contact; closed-shell steps only; ±0.6 kcal/mol)

product, barrier, reaction energy (kcal/mol)

**CN(C)COS(=O)(=O)[O-]**
CN(C)C=O.O=[SH](=O)[O-]	76	-6
CN(C)C=O.O=S([O-])O	79	12
CN1COS(=O)([O-])(O)C1	95	52
C=NCC.O=S(=O)([O-])O	96	1
C=NC.COS(=O)(=O)[O-]	98	13

**CSCOS(=O)(=O)[O-]**
C=O.CSS(=O)(=O)[O-]	64	10  (loss of formaldehyde)
CSC=O.O=S([O-])O	72	12
C=O.CSOS(=O)[O-]	74	37  (loss of formaldehyde)
C=S.COS(=O)(=O)[O-]	78	21
COS(=O)(=O)OC[S-]	78	31  ([1,5] shift of a group)
C=O.O=S(=O)(O)C[S-]	89	24  (loss of formaldehyde)